Calculated reactions, lowest barriers found (gas phase, no zero-point energy; products apart; closed-shell steps only; machine-learned potential)

{
 "reactant": "C=C(C)[C@H](Cl)[C@@H](O)F",
 "reactions_kcal_mol": [
  {
   "product": "CC(C)=CCl.O=CF",
   "barrier": 40.4,
   "reaction_energy": 7.3,
   "error": 0.6
  },
  {
   "product": "C=C(C)C(Cl)C=O.F",
   "barrier": 48.2,
   "reaction_energy": 12.9,
   "error": 0.6,
   "type": "loss of hydrogen fluoride"
  },
  {
   "product": "C=C(C)[C@@H](F)[C@H](O)Cl",
   "barrier": 56.5,
   "reaction_energy": 7.1,
   "error": 0.6
  },
  {
   "product": "C=C(C)/C(Cl)=C/O.F",
   "barrier": 57.4,
   "reaction_energy": 12.9,
   "error": 0.6,
   "type": "loss of hydrogen fluoride"
  },
  {
   "product": "C=C(C)/C=C(/O)F.Cl",
   "barrier": 64.5,
   "reaction_energy": 18.0,
   "error": 0.6,
   "type": "loss of hydrogen chloride"
  },
  {
   "product": "C[C@@H]1CO[C@@H](F)[C@H]1Cl",
   "barrier": 80.7,
   "reaction_energy": -6.8,
   "error": 0.6
  },
  {
   "product": "C=C(C)CCl.O=CF",
   "barrier": 89.2,
   "reaction_energy": 9.0,
   "error": 0.6
  }
 ]
}


{
 "reactant": "CS/C(C#CCl)=C/F",
 "reactions_kcal_mol": [
  {
   "product": "CSC(Cl)=C=C=CF",
   "barrier": 78.6,
   "reaction_energy": 4.1,
   "error": 2.1,
   "type": "[1,3] shift of a group"
  },
  {
   "product": "CS/C=C(/F)C#CCl",
   "barrier": 91.0,
   "reaction_energy": 0.7,
   "error": 0.6
  }
 ]
}